Easiest reactions found, calculated (gas phase, no zero-point energy; products apart; from a machine-learned potential, ±3 kJ/mol)

BrC1NC2=C1N=C=NC2

| product | barrier (kJ/mol) | reaction energy (kJ/mol) | kind |
|---|---|---|---|
| C=C1NC(Br)/C1=N/C#N | 33 | -198 | ring opening |
| N=C1CN=C=N/C1=C\Br | 108 | -121 | ring opening |
| Br.C1=NCC2=C(C=N2)N=1 | 186 | 192 | loss of hydrogen bromide |
| BrC1NC2=CN=CN=C21 | 245 | -264 | [1,5] hydrogen shift |


CC(=N)CC(=O)OCCO

| product | barrier (kJ/mol) | reaction energy (kJ/mol) | kind |
|---|---|---|---|
| CC(=N)CC1(O)OCCO1 | 190 | 26 |  |
| C=C(O)OCCO.CC#N | 193 | 124 |  |
| C=COC(=O)CC(C)=N.O | 323 | 58 | loss of water |
| C/C(N)=C\C(=O)OCCO | 362 | -13 | [1,3] hydrogen shift |
| C=O.COC(=O)CC(C)=N | 383 | 87 | loss of formaldehyde |
| CC(C)=N.O=C1OCCO1 | 389 | 19 |  |
| CC#N.CC(=O)OCCO | 397 | 14 |  |


C=CO[C@@H](C)[C@H](C)Br

| product | barrier (kJ/mol) | reaction energy (kJ/mol) | kind |
|---|---|---|---|
| C=CC(C)Br.CC=O | 200 | 39 | loss of acetaldehyde |
| C/C=C(\C)Br.CC=O | 209 | 35 | loss of acetaldehyde |
| Br.C=COC(C)C=C | 245 | 100 | loss of hydrogen bromide |
| C=COC(C)CCBr | 302 | 8 |  |